Calculated reaction energies (electronic energies, gas phase; reactants and products apart; ±0.7 kcal/mol)

OCC/[CH:1]=[CH:2]/CCl.[N+](#[CH:3])[O-:4] → OCC[C@@H:1]1[C@@H:2](CCl)[CH:3]=N[O:4]1 ([3+2] cycloaddition): formed C1–O4, C2–C3; ΔE = -47.9 kcal/mol

ClC/C=C/CC[OH:1].[N+](#[CH:2])[O-:3] → ClC/C=C/CC[O:1]/[CH:2]=N\[OH:3] (addition): broken O1–H4; formed O1–C2, H4–O3; ΔE = -27.3 kcal/mol

OC[CH2:1]/C=C/CCl.[N+](#[CH:2])[O-:3] → OC[CH:1](/C=C/CCl)[O:3]N=[CH2:2] (addition): broken C1–H4; formed C1–O3, H4–C2; ΔE = -24.6 kcal/mol

OCC/C=[CH:1]/CCl.[N+](#[CH:2])[O-:3] → OCC/C=[C:1](/CCl)[O:3]N=[CH2:2] (addition): broken C1–H4; formed C1–O3, H4–C2; ΔE = -24.2 kcal/mol

FC(F)(F)O/[CH:1]=[CH:2]/CCl.[N+](#[CH:3])[O-:4] → FC(F)(F)O[C@H:1]1[C@H:2](CCl)[CH:3]=N[O:4]1 ([3+2] cycloaddition): formed C1–O4, C2–C3; ΔE = -49.9 kcal/mol

FC(F)(F)O/[CH:1]=[CH:2]/CCl.[N+](#[CH:3])[O-:4] → FC(F)(F)O[C@H:1]1[C@H:2](CCl)[O:4]N=[CH:3]1 ([3+2] cycloaddition): formed C1–C3, C2–O4; ΔE = -45.4 kcal/mol

FC(F)(F)O/[CH:1]=C/[CH2:2][Cl:3].[N+](#[CH:4])[O-:5] → FC(F)(F)O[CH:1](C=[CH2:2])[O:5]/N=[CH:4]\[Cl:3] (two become one): broken C2–Cl3; formed C1–O5, Cl3–C4; ΔE = -27.6 kcal/mol

FC(F)(F)O/[CH:1]=C/CCl.[N+](#[CH:2])[O-:3] → FC(F)(F)O/[C:1](=C/CCl)[O:3]N=[CH2:2] (addition): broken C1–H4; formed C1–O3, H4–C2; ΔE = -23.7 kcal/mol

ClC[CH:2]=[CH2:1].[N+](#[CH:3])[O-:4] → ClC[CH:2]1[CH2:1][CH:3]=N[O:4]1 ([3+2] cycloaddition): formed C1–C3, C2–O4; ΔE = -48.0 kcal/mol

ClC[CH:2]=[CH2:1].[N+](#[CH:3])[O-:4] → ClC[CH:2]1[CH2:1][O:4]N=[CH:3]1 ([3+2] cycloaddition): formed C1–O4, C2–C3; ΔE = -44.5 kcal/mol

C(=[CH2:1])[CH2:2][Cl:3].[N+](#[CH:4])[O-:5] → C([CH2:1][O:5][N+]#[C-:4])=[CH2:2].[ClH:3] (exchange): broken C2–Cl3, C4–H6; formed C1–O5, Cl3–H6; ΔE = 14.4 kcal/mol

Cl[CH2:2]C=[CH2:1].[O-][N+:4]#[CH:3] → [O-][N+:4]([CH2:1]/C=[CH:2]\Cl)=[CH2:3] (addition): broken C2–H5; formed C1–N4, H5–C3; ΔE = -20.3 kcal/mol

C(=[CH2:1])[CH2:2][Cl:3].[N+](#[CH:4])[O-:5] → C([CH2:1][O:5]/N=[CH:4]\[Cl:3])=[CH2:2] (two become one): broken C2–Cl3; formed C1–O5, Cl3–C4; ΔE = -23.7 kcal/mol

CC(C)/[CH:1]=[CH:2]/CCl.[N+](#[CH:3])[O-:4] → CC(C)[C@@H:1]1[C@@H:2](CCl)[O:4]N=[CH:3]1 ([3+2] cycloaddition): formed C1–C3, C2–O4; ΔE = -47.3 kcal/mol

CC(C)/[CH:1]=C/[CH2:2]Cl.[O-][N+:4]#[CH:3] → CC(C)[CH:1](/C=[CH:2]/Cl)[N+:4]([O-])=[CH2:3] (addition): broken C2–H5; formed C1–N4, H5–C3; ΔE = -19.5 kcal/mol

C#[N+:3][O-:4].CC(C)/[CH:1]=[CH:2]/CCl → [CH][N:3]1[C@@H:2](CCl)[C@H:1](C(C)C)[O:4]1 ([2+2] cycloaddition): formed C1–O4, C2–N3; ΔE = 15.2 kcal/mol